Calculated reactions, lowest barriers found (electronic energies, gas phase; closed-shell steps only; from a machine-learned potential)

reaction, reaction energy, barrier (kcal/mol)
CC1=C2C=CN(C)C2(C)C1>>C=C(C)c1ccn(C)c1C  -42.8 ± 0.7  16.6 ± 0.7
CC1=C2C=CN(C)C2(C)C1>>C=N/C=C\C1=C(C)CC1C  -5.8 ± 0.7  56.4 ± 0.7
CC1=C2C=CN(C)C2(C)C1>>CC1=CC2(C)[C-]1C=C[NH+]2C  +47.1 ± 0.7  69.2 ± 0.8
O[C@H]1S[C@]1(F)Cl>>OC(Cl)C(F)=S  -9.2 ± 0.4  27.5 ± 0.4
O[C@H]1S[C@]1(F)Cl>>O=CC(F)(S)Cl  -4.6 ± 0.4  29.4 ± 0.4
O[C@H]1S[C@]1(F)Cl>>OC(F)(Cl)C=S  -8.7 ± 0.4  57.2 ± 0.4
C[C@H]1CC[C@H]2NON=C2O1>>C[C@H]1CCC(=N)[C@@H](N=O)O1  -6.0 ± 0.7  52.2 ± 0.8
C[C@H]1CC[C@H]2NON=C2O1>>CC1CCC(N)=C(N=O)O1  -17.6 ± 0.7  55.0 ± 2.1
C[C@H]1CC[C@H]2NON=C2O1>>C=CCCC1NON=C1O  +10.6 ± 0.7  63.2 ± 0.7
C[C@H]1CC[C@H]2NON=C2O1>>C[C@H]1CC[C@@](C=N)(N=O)O1  -6.5 ± 0.7  63.8 ± 2.1
C[C@H]1CC[C@H]2NON=C2O1>>C/C=C/CC1NON=C1O  +7.9 ± 0.7  73.0 ± 0.7